Lowest calculated barriers found (electronic energies, gas phase; products apart; closed-shell steps only; from a machine-learned potential)

**COC(=O)[C@@H]1CCC[C@H](ON=O)C1**
* COC(=O)C1CCCC(=O)C1.N=O, ΔE = 10 ± 1 kcal/mol   Ea = 45 ± 1 kcal/mol
* COC(=O)C1CC=CCC1.O=NO, ΔE = 18 ± 1 kcal/mol   Ea = 60 ± 1 kcal/mol
* COC(=O)C1C=CCCC1.O=NO, ΔE = 19 ± 1 kcal/mol   Ea = 60 ± 1 kcal/mol
* COC(=O)C(CCCC=O)CN=O, ΔE = 11 ± 1 kcal/mol   Ea = 67 ± 1 kcal/mol
* CO/C(O)=C1/CCCC(ON=O)C1, ΔE = 28 ± 1 kcal/mol   Ea = 82 ± 1 kcal/mol  ([1,3] hydrogen shift)

* * *

**NC[C@@H]1CCC[C@H](O[N+](=O)[O-])C1**
* NCC1CCCC(=O)C1.O=NO, ΔE = -20 ± 1 kcal/mol   Ea = 46 ± 1 kcal/mol

* * *

**[N-]=[N+]=NC(=O)[C@@H]1CCC[C@@H]([N+](=O)[O-])C1**
* N#N.O=C=N[C@@H]1CCC[C@@H]([N+](=O)[O-])C1, ΔE = -54 ± 1 kcal/mol   Ea = 27 ± 1 kcal/mol  (loss of nitrogen)
* O=NO.[N-]=[N+]=NC(=O)C1C=CCCC1, ΔE = 21 ± 1 kcal/mol   Ea = 52 ± 1 kcal/mol
* [N-]=[N+]=N/C([O-])=C1/CCCC([N+](=O)O)C1, ΔE = 47 ± 2 kcal/mol   Ea = 58 ± 2 kcal/mol  ([1,5] hydrogen shift)
* [N-]=[N+]=NC(=O)C1CCC/C(=[N+](/[O-])O)C1, ΔE = 13 ± 1 kcal/mol   Ea = 68 ± 1 kcal/mol  ([1,3] hydrogen shift)

* * *

**C=CC/C=C\SC(C=C)CN**
* C=CCC(C=S)C/C=C/CN, ΔE = -1 ± 1 kcal/mol   Ea = 24 ± 1 kcal/mol  ([3,3] sigmatropic shift)
* C=CCC(C=S)C/C=C\CN, ΔE = 0 ± 1 kcal/mol   Ea = 33 ± 1 kcal/mol  ([3,3] sigmatropic shift)

* * *

**C=CC([SiH3])S/C=C\C(C)=O**
* CC(=O)C(C=S)C/C=C/[SiH3], ΔE = -1 ± 1 kcal/mol   Ea = 32 ± 1 kcal/mol  ([3,3] sigmatropic shift)

* * *

**C=C/C=C\SCC=C**
* C=CCC(C=C)C=S, ΔE = 4 ± 1 kcal/mol   Ea = 33 ± 1 kcal/mol  ([3,3] sigmatropic shift)